Computed reactant, transition state and product (electronic energies, gas phase; from a machine-learned potential, ±0.6 kcal/mol)

CC(C)/C=N/N → CC(C)C#N.N (loss of ammonia)

Start (Å)
C 0.6 -0.2 -0.5
N 1.5 -1.0 -0.6
N 2.3 -1.1 -1.7
C -0.3 0.0 0.7
C -0.1 1.4 1.2
C -1.8 -0.3 0.3
H 0.3 0.5 -1.4
H 2.6 -2.0 -1.9
H 1.7 -0.8 -2.6
H 0.1 -0.7 1.4
H -0.7 1.6 2.1
H -0.4 2.2 0.5
H 0.9 1.6 1.5
H -2.4 -0.1 1.2
H -2.1 0.4 -0.4
H -1.9 -1.3 0.0

Saddle point (Å), 60.1 kcal/mol above the start
C 0.5 -0.2 -0.5
N 1.2 -1.2 -0.6
N 1.9 -1.0 -1.9
C -0.4 -0.0 0.7
C -0.1 1.3 1.4
C -1.8 -0.1 0.3
H 1.2 0.1 -1.9
H 2.9 -0.9 -1.8
H 1.6 -1.7 -2.6
H -0.2 -0.8 1.4
H -0.7 1.4 2.3
H -0.2 2.1 0.7
H 1.0 1.4 1.7
H -2.5 0.1 1.2
H -2.1 0.7 -0.4
H -2.1 -1.0 -0.2

Product (Å), -23.3 kcal/mol from the start
C 0.3 -0.6 0.2
N 1.0 -0.9 -0.7
N 2.3 -0.0 -3.6
C -0.6 -0.3 1.3
C -0.2 1.1 1.9
C -2.0 -0.3 0.8
H 3.0 -0.5 -4.2
H 2.8 0.1 -2.7
H 1.6 -0.7 -3.4
H -0.5 -1.0 2.1
H -0.9 1.3 2.7
H -0.3 1.9 1.1
H 0.8 1.1 2.2
H -2.7 -0.1 1.6
H -2.2 0.5 0.0
H -2.3 -1.3 0.4

Changing bonds at start, saddle and product (Å; atoms numbered as listed): C1-H7 1.10, 1.56, 5.18; N2-N3 1.39, 1.49, 3.31; N3-H7 2.48, 1.21, 1.01


C=COC(=O)COC(F)(F)F → C#C.O=C(O)COC(F)(F)F (loss of acetylene)

Start (Å)
C -0.8 -0.6 0.1
C 0.4 0.3 -0.0
O 1.0 0.8 0.9
O 0.6 0.5 -1.3
C 1.6 1.3 -1.8
C 2.5 2.0 -1.2
O -1.1 -0.8 1.5
C -2.1 -1.6 1.8
F -3.2 -1.1 1.3
F -2.2 -1.7 3.1
F -1.9 -2.8 1.3
H -0.6 -1.6 -0.4
H -1.7 -0.1 -0.4
H 1.5 1.3 -2.9
H 2.6 2.0 -0.1
H 3.3 2.5 -1.8

Saddle point (Å), 58.2 kcal/mol above the start
C -0.9 -0.6 0.0
C 0.3 0.2 -0.4
O 1.0 0.8 0.5
O 0.4 0.4 -1.6
C 1.9 1.5 -2.1
C 2.5 1.9 -1.1
O -0.9 -0.7 1.5
C -1.9 -1.5 1.9
F -3.1 -1.1 1.5
F -1.9 -1.4 3.2
F -1.8 -2.7 1.5
H -0.7 -1.6 -0.4
H -1.8 -0.2 -0.4
H 1.6 1.3 -3.1
H 1.8 1.4 -0.0
H 3.4 2.6 -1.1

Product (Å), 21.7 kcal/mol from the start
C -1.1 -0.8 -0.1
C -0.0 0.0 -0.7
O 0.8 0.6 0.2
O 0.1 0.1 -1.9
C 2.6 2.0 -2.0
C 3.3 2.5 -1.1
O -1.0 -0.8 1.3
C -2.0 -1.5 2.0
F -3.2 -1.1 1.7
F -1.8 -1.4 3.3
F -1.9 -2.8 1.7
H -1.0 -1.8 -0.4
H -2.1 -0.4 -0.4
H 2.0 1.6 -2.8
H 1.5 1.1 -0.3
H 3.8 2.9 -0.3

Changing bonds at start, saddle and product (Å; atoms numbered as listed): O4-C5 1.39, 1.89, 3.18; C6-H15 1.07, 1.45, 2.39; O3-H15 2.25, 1.15, 0.97